Computed reactions and their energies (gas phase, electronic energies; ±0.6 kcal/mol)

Start: O=NC1(CF)SC1=O
→ O=[N+]1SC([O-])=C1CF: ΔE -11.5 kcal/mol
→ O=NC1(CF)OC1=S: ΔE 18.4 kcal/mol
→ O=NC(=S)C(=O)CF: ΔE 4.6 kcal/mol